Calculated relative energies of isomers, kcal/mol (gas phase, electronic energies; best shapes found; ±0.6 kcal/mol)

isomer,energy
C#CCCc1cccc(OC(F)(F)F)c1,0
C=C=CC1C=CC(OC(F)(F)F)=CC1=C,30
FC(F)(F)OC1=C[C@H]2CC=C=C[C@@H]2C=C1,43

isomer,energy
C=C(C)Cc1cccc(C)c1,0
Cc1cccc(CC2CC2)c1,9
CC1=CCC=C2C[C@H]3C[C@H]3[C@@H]12,24
C[C@H]1C=C[C@H]2C(=C1)C[C@H]1C[C@H]12,27
CC1=CC=C=C(CC2CC2)C1,84

isomer,energy
CC1CC(=O)CC=N1,0
CC1CC(O)=CC=N1,5
O[C@@]12CC=N[C@@H](C1)C2,17
C/C=N\C1CC(=O)C1,24
C=C/N=C\CC(=C)O,33

isomer,energy
CCNP1CCCCC1,0
CCCCC/P=N/CC,23
C=CCCCPNCC,27